Easiest reactions found, calculated (gas phase, no zero-point energy; products apart; closed-shell steps only; machine-learned potential)

# C=CCC(C)P(C)(C)=O
- C=CCC(C)P(=C)(C)O: barrier 240 ± 3 kJ/mol; reaction energy +153 ± 3 kJ/mol  ([1,3] hydrogen shift)
- CC1C=CCP1(C)(C)O: barrier 254 ± 3 kJ/mol; reaction energy +139 ± 3 kJ/mol
- C=C.C=C(C)P(C)(C)=O: barrier 312 ± 9 kJ/mol; reaction energy +101 ± 3 kJ/mol  (loss of ethylene)
- C=CCOP(C)(C)=CC: barrier 316 ± 3 kJ/mol; reaction energy +206 ± 3 kJ/mol  ([3,3] sigmatropic shift)
- C=P1(C)OCCCC1C: barrier 318 ± 3 kJ/mol; reaction energy +107 ± 3 kJ/mol
- C=C1CC(C)[PH](C)(C)O1: barrier 377 ± 3 kJ/mol; reaction energy +153 ± 3 kJ/mol
- CC1CCCCP1(C)=O: barrier 406 ± 3 kJ/mol; reaction energy -85 ± 3 kJ/mol